Computed reactions, easiest found (electronic energies, gas phase; products apart; closed-shell steps only; from a machine-learned potential)

{
  "reactant": "C[C@H]1O[C@H](O)[C@@](C)(F)[C@H]1C",
  "reactions_kj_mol": [
    {
      "product": "C[C@@H](O)[C@H](C)[C@](C)(F)C=O",
      "barrier": 178,
      "reaction_energy": 46,
      "error": 3
    },
    {
      "product": "C=C1[C@@H](O)O[C@H](C)[C@@H]1C.F",
      "barrier": 254,
      "reaction_energy": 79,
      "error": 3,
      "type": "loss of hydrogen fluoride"
    },
    {
      "product": "CC1=C(O)O[C@H](C)[C@@H]1C.F",
      "barrier": 282,
      "reaction_energy": 61,
      "error": 3,
      "type": "loss of hydrogen fluoride"
    },
    {
      "product": "C[C@H]1O[C@H](O)[C@@H](C)[C@@]1(C)F",
      "barrier": 326,
      "reaction_energy": -4,
      "error": 3
    },
    {
      "product": "CC[C@H](C)[C@](C)(F)C(=O)O",
      "barrier": 364,
      "reaction_energy": -47,
      "error": 9
    },
    {
      "product": "C/C=C(/C)C(C)(F)C(O)O",
      "barrier": 366,
      "reaction_energy": 55,
      "error": 3
    },
    {
      "product": "C[C@@H]([C@@H](C)OC=O)[C@H](C)F",
      "barrier": 371,
      "reaction_energy": -8,
      "error": 3
    }
  ]
}

---

{
  "reactant": "C[C@H]1N(C)[C@@]1(C)CN",
  "reactions_kj_mol": [
    {
      "product": "C=CC(C)(CN)NC",
      "barrier": 288,
      "reaction_energy": -26,
      "error": 2
    }
  ]
}

---

{
  "reactant": "C#CCC1(CC)CC=C1OC",
  "reactions_kj_mol": [
    {
      "product": "C#CC/C(CC)=C(\\C=C)OC",
      "barrier": 170,
      "reaction_energy": -6,
      "error": 2,
      "type": "ring opening"
    },
    {
      "product": "C#CC/C(CC)=C(/C=C)OC",
      "barrier": 170,
      "reaction_energy": -10,
      "error": 2,
      "type": "ring opening"
    }
  ]
}

---

{
  "reactant": "C#CC1=C(O)CC1",
  "reactions_kj_mol": [
    {
      "product": "C#CC(=C)C(=C)O",
      "barrier": 157,
      "reaction_energy": -19,
      "error": 1,
      "type": "ring opening"
    },
    {
      "product": "C#CC(=C=O)CC",
      "barrier": 321,
      "reaction_energy": -33,
      "error": 1
    },
    {
      "product": "C=C=C1CC=C1O",
      "barrier": 341,
      "reaction_energy": 19,
      "error": 1,
      "type": "[1,5] hydrogen shift"
    }
  ]
}

---

{
  "reactant": "C[C@](N)(Cl)[C@@H]1N[C@]1(C)Cl",
  "reactions_kj_mol": [
    {
      "product": "CC(=N)[C@@H]1N[C@]1(C)Cl.Cl",
      "barrier": 97,
      "reaction_energy": 62,
      "error": 3,
      "type": "loss of hydrogen chloride"
    },
    {
      "product": "CC(=N)[C@H](Cl)[C@@](C)(N)Cl",
      "barrier": 254,
      "reaction_energy": -63,
      "error": 3
    },
    {
      "product": "C/C(N)=C1/NC1(C)Cl.Cl",
      "barrier": 298,
      "reaction_energy": 115,
      "error": 3,
      "type": "loss of hydrogen chloride"
    }
  ]
}

---

{
  "reactant": "C[C@H]1C[C@]([SiH3])(S)O1",
  "reactions_kj_mol": [
    {
      "product": "CC(O)CC([SiH3])=S",
      "barrier": 140,
      "reaction_energy": -41,
      "error": 2
    },
    {
      "product": "CC(C)OC([SiH3])=S",
      "barrier": 295,
      "reaction_energy": -68,
      "error": 2
    }
  ]
}